Isomers by computed energy, eV (electronic energies, gas phase; best shapes found; from a machine-learned potential, ±0.03 eV)

| isomer | energy |
|---|---|
| Oc1nnn(O)c1CCS | 0.00 |
| [O-][n+]1[nH]nc(O)c1CCS | 0.14 |
| O=C1N=NN(O)C1CCS | 0.50 |
| [O-][N+]1=C(CCS)C(O)N=N1 | 1.03 |